Computed reactions and their energies (electronic energies, gas phase; products apart; closed-shell steps only; from a machine-learned potential)

NCC(N)(/[CH:1]=C/[SH:2])[C:3](F)=[O:4] → NC[C@]1(N)[C@H:1](C=[S:2])[C@@:3]1(F)[OH:4] (rearrangement): broken S2-H5; formed C1-C3, O4-H5; energy change 116 ± 3 kJ/mol

NC(/C=C/S)(C[NH2:1])[C:2](F)=[O:3] → N[C@]1(/C=C/S)C[NH:1][C@@:2]1(F)[OH:3] (rearrangement): broken N1-H4; formed N1-C2, O3-H4; energy change 68 ± 3 kJ/mol

NCC(N)(C(=O)F)/[CH:1]=C/[SH:2] → NCC(N)(C(=O)F)[CH2:1]C=[S:2] ([1,3] hydrogen shift): broken S2-H3; formed C1-H3; energy change -14 ± 3 kJ/mol

NCC(C(=O)F)([NH2:1])/[CH:2]=C/S → NCC(C(=O)F)([NH3+:1])/[C-:2]=C/S ([1,3] hydrogen shift): broken C2-H3; formed N1-H3; energy change 248 ± 3 kJ/mol

C[C@@:1]1([C@@H:2](N)C=[S:3])[CH2:4][O:5]1 → C[C:1]([CH2:4][S:3]/C=[CH:2]/N)=[O:5] (rearrangement): broken C1-C2, C4-O5; formed S3-C4; energy change -110 ± 2 kJ/mol

C[C@@:1]1([C@@H:2](N)C=S)C[O:3]1 → C/[C:1](C[OH:3])=[C:2](\N)C=S (rearrangement): broken C1-O3, C2-H4; formed O3-H4; energy change -79 ± 2 kJ/mol

C[C@@]1([C@@H:1](N)C=[S:2])CO1 → CC1(/[C:1](N)=C\[SH:2])CO1 ([1,3] hydrogen shift): broken C1-H3; formed S2-H3; energy change -19 ± 2 kJ/mol

N[C@@H](C=S)[C@:2]1([CH3:1])C[O:3]1 → NC(C=S)[C:2](C[OH:3])=[CH2:1] (rearrangement): broken C1-H4, C2-O3; formed O3-H4; energy change -34 ± 2 kJ/mol

C[C@@:1]1([C@@H](N)C=S)[CH2:2][O:3]1 → C[C@H:1]([C@@H](N)C=S)[CH:2]=[O:3] (rearrangement): broken C1-O3, C2-H4; formed C1-H4; energy change -75 ± 2 kJ/mol

C[C@@]1([C@@H]([NH2:1])[CH:2]=S)CO1 → C[C@@]1([C@@H]([NH3+:1])[C-:2]=S)CO1 ([1,3] hydrogen shift): broken C2-H3; formed N1-H3; energy change 250 ± 2 kJ/mol

C=C(C[NH2:3])C(C)(C)[CH:2]=[CH2:1] → C=C1C[NH:3][CH:2]([CH3:1])C1(C)C (rearrangement): broken N3-H4; formed C1-H4, C2-N3; energy change -67 ± 3 kJ/mol

C[C:3](C)(C(CN)=[CH2:4])[CH:2]=[CH2:1] → C[C:3](C)=C(CN)[CH3:4].[CH:1]#[CH:2] (loss of acetylene): broken C1-H5, C2-C3; formed C4-H5; energy change 154 ± 3 kJ/mol

C=CC(C)(C)[C:1](C[NH2:3])=[CH2:2] → C=CC(C)(C)[C:1]1([CH3:2])C[NH:3]1 (rearrangement): broken N3-H4; formed C1-N3, C2-H4; energy change 27 ± 3 kJ/mol

C=C(C[NH2:3])C(C)(C)[CH:2]=[CH2:1] → C=C1C[NH:3][CH2:1][CH2:2]C1(C)C (rearrangement): broken N3-H4; formed C1-N3, C2-H4; energy change -70 ± 3 kJ/mol

C[C:2](C=[CH2:1])([CH3:3])[C:4](CN)=[CH2:5] → C[C:2]1=C[CH2:1][CH2:5][C:4]1(CN)[CH3:3] (rearrangement): broken C2-C3; formed C1-C5, C3-C4; energy change -95 ± 3 kJ/mol

C[C:1](CN)([SiH3:2])[CH2:3][NH2:4] → C[C:1](CN)=[CH2:3].[SiH3:2][NH2:4] (fragmentation): broken C1-Si2, C3-N4; formed Si2-N4; energy change -2 ± 2 kJ/mol

CC([SiH3])(CN)[CH2:1][NH2:2] → CC([SiH3])(CN)[CH:1]=[NH:2].[H:3][H:4] (loss of hydrogen): broken C1-H3, N2-H4; formed H3-H4; energy change 120 ± 2 kJ/mol

CC[C:1](C(Cl)CS)([OH:2])[OH:3] → CC[C:1](C(Cl)CS)=[O:2].[OH2:3] (loss of water): broken C1-O3, O2-H4; formed O3-H4; energy change 41 ± 3 kJ/mol

CC[C:1](O)([OH:2])[CH:3](Cl)CS → CC/[C:1](O)=[C:3](/Cl)CS.[OH2:2] (loss of water): broken C1-O2, C3-H4; formed O2-H4; energy change 71 ± 3 kJ/mol

C[CH2:1][C:2](O)(C(Cl)CS)[OH:3] → C/[CH:1]=[C:2](/O)C(Cl)CS.[OH2:3] (loss of water): broken C1-H4, C2-O3; formed O3-H4; energy change 93 ± 3 kJ/mol

CCC(O)(O)[CH:1](Cl)[CH2:2][SH:3] → CCC(O)(O)[C:1](Cl)=[CH2:2].[SH2:3] (loss of hydrogen sulfide): broken C1-H4, C2-S3; formed S3-H4; energy change 95 ± 3 kJ/mol

CC[C:1](O)([OH:2])[CH:3](Cl)CS → CC[C:1](O)=[O:2].SC[CH2:3]Cl (fragmentation): broken C1-C3, O2-H4; formed C3-H4; energy change -3 ± 3 kJ/mol

C[CH2:1][C:2](O)(C(Cl)CS)[OH:3] → C[CH3:1].O[C:2](C(Cl)CS)=[O:3] (loss of ethane): broken C1-C2, O3-H4; formed C1-H4; energy change 12 ± 3 kJ/mol

N=C/C=C1\SC=[N:3][O:2][CH2:1]1 → N=C/C=C(\SC=[NH:3])[CH:1]=[O:2] (rearrangement): broken C1-H4, O2-N3; formed N3-H4; energy change -105 ± 3 kJ/mol

N=C/[CH:1]=C1\S[CH:4]=N[O:3][CH2:2]1 → N=C[C@H:1]1C(=[CH2:2])S[C@@H:4]1N=[O:3] ([3,3] sigmatropic shift): broken C2-O3; formed C1-C4; energy change 99 ± 3 kJ/mol

N=C/C=C1/CO[N:1]=[CH:2]S1 → N=C/C=C1/CO[NH:1][C:2]S1 ([1,2] hydrogen shift): broken C2-H3; formed N1-H3; energy change 113 ± 3 kJ/mol

C(/C=C1/CON=[CH:2][S:3]1)=[NH:1] → C1=C\[NH:1]/[CH:2]=N\OCC/1=[S:3] ([1,5] shift of a group): broken C2-S3; formed N1-C2; energy change 16 ± 3 kJ/mol

N=C/C=[C:1]1/[CH2:2][O:3]N=C[S:4]1 → C(N=[O:3])=[S:4].N=CC=[C:1]=[CH2:2] (retro-[4+2] cycloaddition): broken C1-S4, C2-O3; energy change 270 ± 9 kJ/mol

C(=C1\CON=[CH:3][S:4]1)/[CH:2]=[NH:1] → C1=C2CO/N=[CH:3]\[NH:1][CH:2]1[S:4]2 (rearrangement): broken C3-S4; formed N1-C3, C2-S4; energy change 173 ± 3 kJ/mol

CC1=[CH:1][CH2:2]C=C1OCl → CC1=C(OCl)C=[CH:2][CH2:1]1 ([1,5] hydrogen shift): broken C2-H3; formed C1-H3; energy change 7 ± 2 kJ/mol

CC1=C[CH2:1][CH:2]=C1OCl → CC1=C(OCl)[CH2:2][CH:1]=C1 ([1,5] hydrogen shift): broken C1-H3; formed C2-H3; energy change 7 ± 2 kJ/mol

CC(=[C:3]=C(C=N)[C:2]#[C:1]C)[OH:4] → CC([C:3]1=C(C=N)[C:2]/1=[CH:1]\C)=[O:4] (rearrangement): broken O4-H5; formed C1-H5, C2-C3; energy change 12 ± 3 kJ/mol

CC#CC(C=N)=[C:1]=C(O)[CH3:2] → CC#C/C(C=N)=[CH:1]\C(O)=[CH2:2] ([1,3] hydrogen shift): broken C2-H3; formed C1-H3; energy change -73 ± 3 kJ/mol

C[CH:1]1[O:2][C:3]12C=C2 → C[C:1](=[O:2])[CH:3]1C=C1 (rearrangement): broken C1-H4, O2-C3; formed C3-H4; energy change -127 ± 1 kJ/mol

C[CH:1]1[O:2][C:3]12C=[CH:4]2 → C[CH:1]1[C:3](=[O:2])C=[CH:4]1 (rearrangement): broken C1-O2, C3-C4; formed C1-C4; energy change -232 ± 1 kJ/mol

C1=C[C:4]12[CH:2]([CH3:1])[O:3]2 → C1=C[C:4]1([CH3:1])[CH:2]=[O:3] (rearrangement): broken C1-C2, O3-C4; formed C1-C4; energy change -114 ± 1 kJ/mol

CC1[O:1][C:2]12C=[CH:3]2 → C[C@@H]1[O:1][C@H:3]2C=[C:2]12 ([1,3] shift of a group): broken O1-C2; formed O1-C3; energy change 133 ± 1 kJ/mol

C1=CC12[CH:2]([CH3:1])[O:3]2 → C1=CC1([CH:2]=[CH2:1])[OH:3] (rearrangement): broken C1-H4, C2-O3; formed O3-H4; energy change -67 ± 1 kJ/mol

C1=[CH:4][C:3]12O[CH:2]2[CH3:1] → C1=[C:3](O[CH:2]=[CH2:1])[CH2:4]1 (rearrangement): broken C1-H5, C2-C3; formed C4-H5; energy change -13 ± 1 kJ/mol

C1[C:4]2([CH:1]=[N:2][O:3]2)[PH:5]1 → C([C:4]([C:1]#[N:2])=[O:3])[PH2:5] (rearrangement): broken C1-H6, N2-O3, C4-P5; formed P5-H6; energy change -268 ± 2 kJ/mol

C1=N[O:1][C:2]12CP2 → C(/N=[O:1])=[C:2]1\CP1 (ring opening): broken O1-C2; energy change 26 ± 2 kJ/mol

C1=NO[C:1]12[CH2:2][PH:3]2 → C1=NO/[C:1]1=[CH:2]/[PH2:3] (rearrangement): broken C1-P3, C2-H4; formed P3-H4; energy change -5 ± 2 kJ/mol

C1C2(O[N:2]=[CH:1]2)[PH:3]1 → C1[C@]23O[NH:2][C@@H:1]2[P:3]13 (rearrangement): broken P3-H4; formed C1-P3, N2-H4; energy change 93 ± 2 kJ/mol

C1PC12O[N:2]=[CH:1]2 → C1PC12O[NH:2][C:1]2 ([1,2] hydrogen shift): broken C1-H3; formed N2-H3; energy change 159 ± 2 kJ/mol

CCC1=C[O:1][C:2]1(C)/C(Cl)=N/C → CC/C(C=[O:1])=[C:2](C)/C(Cl)=N/C (ring opening): broken O1-C2; energy change -97 ± 3 kJ/mol

CCC1=C[O:1][C:2]1(C)/C(Cl)=N/C → CC/C(C=[O:1])=[C:2](C)\C(Cl)=N\C (ring opening): broken O1-C2; energy change -93 ± 3 kJ/mol

CCC1=C[O:1][C:2]1(C)/[C:3](=N/C)[Cl:4] → CCC1=C[O:1]/[C:3](=N/C)[C:2]1(C)[Cl:4] (rearrangement): broken O1-C2, C3-Cl4; formed O1-C3, C2-Cl4; energy change -108 ± 3 kJ/mol

C#CC1=C=[N:1][NH:2]C(C)=C1 → C#C/C(C#[N:1])=C/C(C)=[NH:2] (ring opening): broken N1-N2; energy change -211 ± 3 kJ/mol